Calculated relative energies of isomers, kcal/mol (electronic energies, gas phase; best shapes found; from a machine-learned potential, ±0.8 kcal/mol)

| isomer | energy |
|---|---|
| O=C1C=CSC1=O | 0.0 |
| O=C1SC12C=CO2 | 54.0 |
| O=C1SC2C=C1O2 | 97.2 |

| isomer | energy |
|---|---|
| C=C(C)COC(=S)COC(C)=O | 0.0 |
| CC/C=C/OC(=S)COC(C)=O | 2.3 |
| CC(=O)OCC(=S)OCC1CC1 | 7.4 |
| CC(=O)O/C=C(/S)OCC1CC1 | 25.6 |
| CC1(O)OC=C(OCC2CC2)S1 | 31.2 |
| C=C(OCC1CC1)SOC(C)=O | 34.5 |
| C=C(O)OCC(=S)OCC1CC1 | 36.4 |